Substituent effects on [R]CS(=O)(=O)Cl with phosphine (addition), calculated (gas phase, electronic energies; relative to separate molecules; closed-shell steps only; lowest routes found; machine-learned potential)

R = trifluoromethyl: O=S(=O)(Cl)CC(F)(F)F.P → O=S(O)(P)(Cl)CC(F)(F)F

barrier, reaction energy (kcal/mol)
2-oxopropyl: 63.3 ± 0.7, +43.3 ± 0.8
methoxycarbonyl: 64.8 ± 0.7, +41.6 ± 0.8
4-methoxyphenyl: 67.5 ± 2.2, +20.9 ± 1.0
isopropenyl: 63.7 ± 0.6, +42.1 ± 0.7
methylthio: 62.1 ± 0.6, +37.7 ± 0.6
allyl: 65.3 ± 0.7, +42.5 ± 0.6
trifluoromethyl: 65.2 ± 0.7, +41.4 ± 0.8
phenoxy: 63.6 ± 0.9, +36.1 ± 0.9
2-hydroxyethyl: 61.5 ± 0.6, +42.1 ± 0.7
silyl: 63.9 ± 0.5, +40.8 ± 0.5
cyanomethyl: 65.5 ± 0.7, +38.8 ± 0.7